Calculated reactions (gas phase, electronic energies; reactants and products apart; closed-shell steps only)

C1=CN=[C:2]=C(N[CH3:1])C1>>C1=C[N-][CH:2]=C([NH+]=[CH2:1])C1
broken C1–H3; formed C2–H3
energy change -25.9 ± 0.6 kcal/mol   Ea = 17.6 ± 0.6 kcal/mol

CNC1=C=NC=[CH:1][CH2:2]1>>CNC1=[CH:2][CH2:1]C=N[C]1
broken C2–H3; formed C1–H3
energy change 7.3 ± 0.6 kcal/mol   Ea = 44.4 ± 0.6 kcal/mol

CNC1=[C:1]=NC=[CH:2]C1>>CNC1=[C:1]2N=C[CH:2]2C1
formed C1–C2
energy change 24.8 ± 0.6 kcal/mol   Ea = 51.5 ± 0.7 kcal/mol

C[NH:1]C1=C=NC=[CH:2]C1>>C/[N:1]=C1/[C]N=C[CH2:2]C1
broken N1–H3; formed C2–H3
energy change 8.9 ± 0.6 kcal/mol   Ea = 72.6 ± 0.6 kcal/mol

C[NH:1][C:2]1=C=NC=C[CH2:3]1>>C[N:1]=[C:2]=C=N/C=C\[CH3:3]
broken N1–H4, C2–C3; formed C3–H4
energy change 1.9 ± 0.6 kcal/mol   Ea = 93.7 ± 0.6 kcal/mol

---

C=C=NC(N)[NH2:2].COC[SiH3:1]>>C=C=NC(N)[NH:2][SiH2:1]COC.[H:3][H:4]
broken Si1–H3, N2–H4; formed Si1–N2, H3–H4
energy change -7.8 ± 0.7 kcal/mol   Ea = 46.0 ± 0.7 kcal/mol

COC[SiH3].NC(N)[N:2]=C=[CH2:1]>>COC[SiH3].NC(N)[NH:2]C#[CH:1]
broken C1–H3; formed N2–H3
energy change 14.0 ± 0.7 kcal/mol   Ea = 65.2 ± 0.7 kcal/mol

---

C/N=C(/S)[N:1]=[NH:2].C1OP1C([CH3:3])=[S:4]>>C/N=C(/S)[NH:1][NH:2][S:4]C(P1CO1)=[CH2:3]
broken C3–H5; formed N1–H5, N2–S4
energy change -12.0 ± 0.8 kcal/mol   Ea = 17.4 ± 0.8 kcal/mol

---

CC(=O)[C:1]#C[O:2][P:3]1CO1>>CC(=O)[C:1](=C=[O:2])[P:3]1CO1
broken O2–P3; formed C1–P3
energy change -29.8 ± 0.6 kcal/mol   Ea = 32.4 ± 0.7 kcal/mol

CC(C#C[O:2][P:3]1CO1)=[O:1]>>CC(=C=C=[O:2])[O:1][P:3]1CO1
broken O2–P3; formed O1–P3
energy change -14.2 ± 0.6 kcal/mol   Ea = 38.1 ± 0.6 kcal/mol

CC(=O)[C:1]#C[O:2][P:3]1[CH2:4][O:5]1>>CC(=O)[C:1](=C=[O:2])[O:5][P:3]=[CH2:4]
broken O2–P3, C4–O5; formed C1–O5
energy change -18.1 ± 0.6 kcal/mol   Ea = 55.4 ± 0.7 kcal/mol

C[C:1](C#[C:3]OP1CO1)=[O:2]>>C[C:1]#C[C:3](OP1CO1)=[O:2]
broken C1–O2; formed O2–C3
energy change -22.8 ± 0.6 kcal/mol   Ea = 60.9 ± 0.7 kcal/mol

---

C1(=[CH2:1])[O:2][S:3]1>>C1(=[O:2])[CH2:1][S:3]1
broken O2–S3; formed C1–S3
energy change -37.5 ± 0.3 kcal/mol   Ea = 17.9 ± 2.2 kcal/mol

C=[C:1]1S[O:2]1>>C=[C:1]=S=[O:2]
broken C1–O2
energy change -4.4 ± 0.3 kcal/mol   Ea = 39.5 ± 0.3 kcal/mol

---

CC(C)(N)[CH:1](N)[CH2:2][F:3]>>CC(C)(N)[C:1](N)=[CH2:2].[FH:3]
broken C1–H4, C2–F3; formed F3–H4
energy change 6.0 ± 0.6 kcal/mol   Ea = 64.8 ± 0.6 kcal/mol

C[C:1](C(N)CF)([CH3:2])[NH2:3]>>C[C:1](C(N)CF)=[CH2:2].[NH3:3]
broken C1–N3, C2–H4; formed N3–H4
energy change 16.4 ± 0.6 kcal/mol   Ea = 69.6 ± 0.6 kcal/mol

C[C:2](C(N)CF)([CH3:1])[NH2:3]>>C[C:2](C(N)CF)=[NH:3].[CH4:1]
broken C1–C2, N3–H4; formed C1–H4
energy change 13.2 ± 0.6 kcal/mol   Ea = 87.9 ± 2.1 kcal/mol

C[C:1](C)(N)[CH:2](CF)[NH2:3]>>C[CH:1](C)N.FC[CH:2]=[NH:3]
broken C1–C2, N3–H4; formed C1–H4
energy change 22.6 ± 0.6 kcal/mol   Ea = 99.8 ± 0.6 kcal/mol

C[C:1](C)([NH2:2])[CH:3](N)CF>>C[C:1](C)=[NH:2].N[CH2:3]CF
broken C1–C3, N2–H4; formed C3–H4
energy change 17.3 ± 0.6 kcal/mol   Ea = 105.4 ± 0.6 kcal/mol

CC(C)(N)[CH:1]([NH2:2])[CH2:3]F>>CC(C)(N)[CH:1]=[NH:2].F[CH3:3]
broken C1–C3, N2–H4; formed C3–H4
energy change 20.3 ± 0.6 kcal/mol   Ea = 106.7 ± 0.6 kcal/mol